Computed reactant, transition state and product (gas phase, electronic energies; machine-learned potential, ±0.8 kcal/mol)

CC(C)CC(=C=O)c1cccs1 → C[C@H]1CC(=O)[C@H](c2cccs2)C1

Reactant (Å):
C -0.12 0.57 -0.44
C 0.03 -0.21 0.85
C 0.81 1.43 -0.81
O 1.64 2.18 -1.15
C -1.32 0.46 -1.27
C -1.51 0.81 -2.58
C -2.84 0.58 -3.02
C -3.63 0.05 -2.05
S -2.77 -0.16 -0.58
C 1.40 -0.13 1.51
C 2.47 -0.83 0.68
C 1.33 -0.74 2.90
H -0.73 0.14 1.55
H -0.20 -1.26 0.63
H -0.72 1.21 -3.21
H -3.18 0.79 -4.02
H -4.67 -0.25 -2.12
H 1.67 0.93 1.61
H 3.45 -0.75 1.16
H 2.57 -0.41 -0.32
H 2.23 -1.89 0.57
H 2.30 -0.70 3.39
H 0.61 -0.22 3.53
H 1.04 -1.79 2.84

Transition state (Å), 58 kcal/mol above it:
C -0.11 0.16 -0.32
C -0.18 -0.28 1.11
C 1.18 0.30 -0.84
O 1.69 0.73 -1.88
C -1.27 0.41 -1.13
C -1.31 0.90 -2.42
C -2.62 0.93 -2.94
C -3.56 0.47 -2.06
S -2.85 -0.00 -0.57
C 1.22 -0.11 1.73
C 2.23 -0.04 0.59
C 1.54 -1.19 2.75
H -0.90 0.34 1.66
H -0.55 -1.31 1.20
H -0.41 1.22 -2.93
H -2.87 1.28 -3.93
H -4.62 0.38 -2.20
H 1.24 0.87 2.22
H 2.89 -0.91 0.51
H 2.83 0.86 0.52
H 1.47 -0.80 -0.46
H 2.52 -1.04 3.20
H 0.80 -1.19 3.55
H 1.53 -2.17 2.28

Product (Å), at -20 kcal/mol:
C -0.06 -0.41 -0.19
C -0.20 0.01 1.28
C 1.32 0.14 -0.58
O 1.77 0.17 -1.70
C -1.18 0.01 -1.08
C -1.15 0.59 -2.32
C -2.45 0.84 -2.85
C -3.45 0.43 -2.01
S -2.81 -0.24 -0.57
C 1.24 0.02 1.83
C 2.03 0.62 0.67
C 1.73 -1.38 2.18
H -0.62 1.02 1.32
H -0.86 -0.65 1.85
H -0.23 0.82 -2.84
H -2.64 1.29 -3.81
H -4.51 0.50 -2.15
H 1.30 0.65 2.72
H 3.09 0.37 0.64
H 1.95 1.71 0.67
H 0.05 -1.50 -0.24
H 2.75 -1.35 2.56
H 1.09 -1.84 2.94
H 1.73 -2.03 1.30

Bond lengths, start to saddle to product (Å; atoms in order): C11-H21 1.09, 1.51, 3.04; C1-H21 3.55, 1.86, 1.10; C3-C11 3.18, 1.81, 1.52


O=C=CCCO → OC1=CCCO1

Reactant (Å):
C 0.01 -1.31 -0.40
C -0.42 -0.43 0.75
C 0.90 -0.99 -1.31
O 1.66 -0.78 -2.16
C -0.42 1.04 0.39
O 0.90 1.37 -0.01
H -0.39 -2.31 -0.50
H -1.42 -0.72 1.06
H 0.24 -0.57 1.62
H -1.13 1.21 -0.43
H -0.73 1.64 1.25
H 0.90 2.22 -0.45

Transition state (Å), 43 kcal/mol above it:
C -0.18 -0.98 -0.81
C -0.93 -0.58 0.44
C 0.62 0.01 -1.19
O 1.62 0.45 -1.85
C -0.06 0.56 0.98
O 0.41 1.17 -0.25
H -0.23 -1.94 -1.29
H -0.99 -1.39 1.17
H -1.95 -0.24 0.25
H -0.59 1.32 1.55
H 0.80 0.18 1.54
H 1.45 1.31 -0.75

Product (Å), at -8 kcal/mol:
C -0.09 -0.92 -0.72
C -0.94 -0.66 0.49
C 0.67 0.16 -0.91
O 1.51 0.44 -1.91
C -0.22 0.55 1.10
O 0.55 1.14 0.02
H -0.15 -1.77 -1.38
H -0.97 -1.48 1.20
H -1.98 -0.42 0.22
H -0.88 1.33 1.49
H 0.48 0.24 1.87
H 1.97 1.25 -1.68

Bond lengths, start to saddle to product (Å; atoms in order): O6-H12 0.96, 1.17, 2.22; C3-O6 2.69, 1.51, 1.36; O4-H12 3.54, 1.40, 0.96


C#CCC(=O)C(=O)c1ccc(C(F)(F)F)cc1 → C#C/C=C1/OC1(O)c1ccc(C(F)(F)F)cc1

Reactant (Å):
O -1.99 1.21 -1.48
C -0.93 1.23 -0.90
C -0.39 2.60 -0.49
O 0.76 2.90 -0.68
C -0.13 0.00 -0.63
C 1.02 0.02 0.15
C 1.70 -1.16 0.42
C 1.22 -2.36 -0.11
C 1.98 -3.63 0.14
F 2.63 -3.61 1.31
F 2.90 -3.84 -0.81
F 1.18 -4.70 0.15
C 0.07 -2.39 -0.89
C -0.61 -1.21 -1.15
C -1.43 3.57 0.06
C -2.04 3.00 1.26
C -2.51 2.49 2.24
H 1.40 0.95 0.56
H 2.59 -1.16 1.03
H -0.29 -3.32 -1.29
H -1.51 -1.20 -1.74
H -0.93 4.51 0.28
H -2.19 3.72 -0.71
H -2.94 2.06 3.11

Transition state (Å), 48 kcal/mol above it:
O -1.90 1.40 -1.18
C -0.75 1.34 -0.66
C -0.25 2.73 -0.26
O 0.89 3.04 -0.58
C -0.03 0.09 -0.55
C 1.19 0.07 0.13
C 1.84 -1.13 0.33
C 1.26 -2.31 -0.14
C 1.98 -3.61 0.07
F 2.61 -3.64 1.25
F 2.90 -3.82 -0.88
F 1.14 -4.65 0.04
C 0.05 -2.29 -0.84
C -0.60 -1.09 -1.04
C -1.38 3.50 0.17
C -2.20 2.96 1.21
C -2.87 2.45 2.08
H 1.62 1.00 0.48
H 2.77 -1.17 0.87
H -0.37 -3.22 -1.20
H -1.54 -1.05 -1.56
H -1.26 4.57 0.14
H -2.09 2.49 -0.92
H -3.46 2.03 2.85

Product (Å), at 31 kcal/mol:
O -1.78 1.23 -1.94
C -0.78 1.40 -1.03
C -0.72 2.56 -0.19
O 0.12 2.59 -1.25
C -0.06 0.14 -0.72
C 1.14 0.18 0.00
C 1.81 -0.99 0.30
C 1.30 -2.21 -0.12
C 2.06 -3.47 0.17
F 2.66 -3.42 1.36
F 3.01 -3.69 -0.75
F 1.26 -4.55 0.16
C 0.11 -2.26 -0.84
C -0.57 -1.09 -1.14
C -1.06 3.33 0.83
C -2.04 2.92 1.77
C -2.87 2.58 2.58
H 1.53 1.14 0.32
H 2.74 -0.95 0.86
H -0.29 -3.21 -1.16
H -1.50 -1.12 -1.69
H -0.59 4.30 0.94
H -2.33 2.01 -1.94
H -3.61 2.28 3.29

Bond lengths, start to saddle to product (Å; atoms in order): C15-H23 1.09, 1.65, 3.32; O1-H23 2.64, 1.13, 0.96; C2-O4 2.39, 2.37, 1.51